Calculated barriers (electronic energies, gas phase; closed-shell steps only; machine-learned potential)

{
 "reactant": "C=C(N)C(C)(O)C#N",
 "reactions_kcal_mol": [
  {
   "product": "CC(=N)C(C)(O)C#N",
   "barrier": 68.1,
   "error": 0.6,
   "type": "[1,3] hydrogen shift"
  },
  {
   "product": "C=C(N)C(=C)C#N.O",
   "barrier": 71.4,
   "error": 0.6,
   "type": "loss of water"
  },
  {
   "product": "C=C=N.CC(O)=C=N",
   "barrier": 71.7,
   "error": 0.6
  },
  {
   "product": "CC1(O)C(=N)CC1=N",
   "barrier": 78.8,
   "error": 2.1
  },
  {
   "product": "C=CN.CC(=O)C#N",
   "barrier": 101.9,
   "error": 0.6
  }
 ]
}